Lowest calculated barriers found (electronic energies, gas phase; products apart; ±0.6 kcal/mol)

From CNCC(F)/C=N/Br

| product | barrier (kcal/mol) | reaction energy (kcal/mol) |
|---|---|---|
| C=NC.F/C=C/NBr | 47.9 | 31.6 |
| CNC/C(F)=C\NBr | 61.1 | 9.4 |
| CN/C=C/C=N/Br.F | 63.2 | -1.6 |
| CNCC=C=NBr.F | 76.4 | 20.4 |